Isomers by computed energy, kcal/mol (gas phase, no zero-point energy; best shapes found; ±0.6 kcal/mol)

F[C@@H](Cl)[C@@H]1BCCC1  0.0
C=C(BCC)C(F)Cl  14.0
CCB1C[C@@H]1[C@@H](F)Cl  24.1

COC(=O)C(CC=O)c1ccccc1  0.0
COC(=O)/C(=C/CO)c1ccccc1  12.0
COC(=O)[C@@H](c1ccccc1)[C@@H]1CO1  23.9

C=C/C(F)=C(\C)S  0.0
CC(=S)/C=C\CF  1.4
CC(S)=C=CCF  17.7
CC#CC(S)CF  18.4
CC1=C(CCF)S1  27.2

CCC1SCN=C1Cl  0.0
C/C=C1/SCNC1Cl  6.9
C=N/C(Cl)=C(\S)CC  18.1
C=NC(Cl)C(=S)CC  22.6
C=NC(Cl)/C(S)=C\C  27.0
C/C=C1/SN(C)C1Cl  37.5

C=C1SC=NC([SiH3])=C1C  0.0
C=C1SCN=C([SiH3])C1=C  10.7
[SiH3]C1=NCSC2=C1CC2  16.7
C=NC1([SiH3])CC(=S)C1=C  31.6

C=CC#CC(N)=O  0.0
N/C=C/C#CC=O  14.0
O=C1C=C=CCN1  17.4
O=C1C#CCCN1  25.9
NCC=C=C=C=O  27.0

CC/C(C)=N/C1C=CCS1  0.0
C=CC(C=S)/N=C(\C)CC  19.5
C=C[C@@H]1[C@@H]2S[C@@](C)(CC)N12  36.3

C/C(C=O)=N/N=C(\C)O  0.0
C[C@@]1(C=O)C[C@H](O)N=N1  5.0
C[C@@]12C[C@@H](N=N1)O[C@@H]2O  5.3
CC(C=O)(CC=O)N=N  17.2
C=C(C=O)CC(O)N=N  18.4
CC(C)(C=O)/N=N\C=O  24.8

CC/C(=N/O)C(C)P  0.0
CC/C(=[NH+]/[O-])C(C)P  9.8
CC[C@@]1(NO)P[C@@H]1C  12.7

C=C([SiH3])C1=COCC1  0.0
CC(=[SiH2])C1=COCC1  16.8
C#CC(C)([SiH3])CC=O  19.7
C=COC=C=C(C)[SiH3]  33.5